Computed reactions, easiest found (gas phase, no zero-point energy; reactants and products apart; closed-shell steps only)

Reactions of BC(N)CNC.N=C1CC=C1Cl

| product | reaction energy (eV) | barrier (eV) | kind |
|---|---|---|---|
| CNCC1[NH2+][BH-]1C1(Cl)CCC1=N | -2.32 ± 0.04 | 0.13 ± 0.04 |  |

Reactions of CC#CC(N)Cl.N=CB1COC1

| product | reaction energy (eV) | barrier (eV) | kind |
|---|---|---|---|
| C/C(B1COC1)=C(/C=N)C(N)Cl | -1.89 ± 0.04 | 0.41 ± 0.04 |  |

Reactions of CCS[C@@H]1C[C@H]1O

| product | reaction energy (eV) | barrier (eV) | kind |
|---|---|---|---|
| CCSCCC=O | -0.74 ± 0.02 | 2.43 ± 0.02 |  |
| CCSC/C=C/O | -0.38 ± 0.02 | 2.91 ± 0.02 |  |
| C=C(CO)SCC | -0.33 ± 0.02 | 3.05 ± 0.02 |  |
| CCSC(C)C=O | -0.85 ± 0.02 | 3.13 ± 0.02 |  |
| CCSC1=CC1.O | 1.42 ± 0.02 | 3.54 ± 0.02 | loss of water |
| CCSC1C=C1.O | 1.63 ± 0.02 | 3.57 ± 0.02 | loss of water |
| CC[C@H](O)[C@H]1CS1 | -0.67 ± 0.02 | 4.06 ± 0.09 |  |

Reactions of C#CC1OCCC1=N

| product | reaction energy (eV) | barrier (eV) | kind |
|---|---|---|---|
| C=C=COCCC#N | -0.16 ± 0.02 | 1.74 ± 0.02 |  |
| C=C=CC(=N)CC=O | -0.38 ± 0.03 | 2.34 ± 0.03 |  |
| C#CC1OCC=C1N | 0.05 ± 0.02 | 3.30 ± 0.02 | [1,3] hydrogen shift |
| C#CC(O)C(=N)C=C | 0.22 ± 0.02 | 3.34 ± 0.02 |  |
| C#CCOCCC#N | -0.03 ± 0.02 | 3.96 ± 0.03 |  |